Loss of hydrogen, calculated (electronic energies, gas phase; relative to separate molecules; products apart, ions in contact; closed-shell steps only)

(reaction energy; kJ/mol)
COC(C)(S)S → COC1(C)SS1.[H][H]: 107 ± 2
Br.NCCS → [Br-].[H][H].[NH2+]=CCS: 77 ± 2
C=C(C)CS → C=C(C)C=S.[H][H]: 126 ± 1
FC(F)(F)OCS → FC(F)(F)OC=S.[H][H]: 129 ± 2
CC1=C(N)C(=O)SC1 → C=C1CSC(=O)C1=N.[H][H]: 184 ± 2
CN(C)CS → CN(C)C=S.[H][H]: 67 ± 2
CC(C)(C)CS.Cl → CC(C)(C)C=S.Cl.[H][H]: 144 ± 2
[SiH3]CS → C1[SiH2]S1.[H][H]: 69 ± 1
CC(S)(CCF)[SiH2]CP → C[C@]1(CCF)S[Si@@H]1CP.[H][H]: 53 ± 3
NC1=N[SiH2]OCC1 → NC1=CCO[SiH]=N1.[H][H]: 272 ± 2